Calculated barriers for different R in [R]C=C(C)[O-] (loss of methane) (electronic energies, gas phase; closed-shell steps only; lowest routes found; machine-learned potential)

R = ethyl: CC/C=C(/C)[O-] → C.CCC#C[O-]

barrier, kcal/mol
COc1ccc(/C=C(/C)[O-])cc1 → C.COc1ccc(C#C[O-])cc1: 77.2 ± 0.5
C/C([O-])=C/N → C.NC#C[O-]: 75.4 ± 0.4
C/C([O-])=C/c1cccs1 → C.[O-]C#Cc1cccs1: 80.2 ± 0.6
CC#C/C=C(/C)[O-] → C.CC#CC#C[O-]: 73.7 ± 0.3
C/C([O-])=C/C(C)(C)C → C.CC(C)(C)C#C[O-]: 69.9 ± 0.3
CC/C=C(/C)[O-] → C.CCC#C[O-]: 68.7 ± 0.2
CO/C=C(/C)[O-] → C.COC#C[O-]: 77.3 ± 0.3
C/C([O-])=C/[Si](C)(C)C → C.C[Si](C)(C)C#C[O-]: 68.8 ± 0.6